COC(=O)COC(=O)OC with 8 partners: lowest calculated barriers found (gas phase, electronic energies; relative to the pair in contact; products in contact)

fluoride: COC(=O)OCC([O-])(F)OC, barrier 2.3 ± 0.8 kcal/mol, ΔE -4.4 ± 0.8 kcal/mol
cyanomethanide: COC(=O)COC([O-])(CC#N)OC, barrier 2.6 ± 0.9 kcal/mol, ΔE -18.4 ± 0.9 kcal/mol
hydroxide: CO.COC(=O)COC(=O)[O-], barrier 6.5 ± 0.4 kcal/mol, ΔE -50.1 ± 0.5 kcal/mol
cyanide: COC(=O)COC([O-])(C#N)OC, barrier 7.6 ± 0.8 kcal/mol, ΔE +2.1 ± 0.9 kcal/mol
methanethiolate: COC(=O)COC([O-])(OC)SC, barrier 9.4 ± 0.8 kcal/mol, ΔE +2.3 ± 0.8 kcal/mol
chloride: CCl.COC(=O)COC(=O)[O-], barrier 17.3 ± 0.8 kcal/mol, ΔE -0.2 ± 0.8 kcal/mol
bromide: COC(=O)CBr.COC(=O)[O-], barrier 25.9 ± 0.8 kcal/mol, ΔE +9.6 ± 0.8 kcal/mol
methoxymethyl cation: C=O.COC(=O)COC(=O)[O+](C)C, barrier 54.0 ± 0.5 kcal/mol, ΔE +14.4 ± 0.5 kcal/mol